Ring closure (ring of 4), calculated barrier and reaction energy (gas phase, no zero-point energy; closed-shell steps only; from a machine-learned potential, ±3 kJ/mol)

barrier, reaction energy in kJ/mol
- O=C=C(Br)C(F)=C=C=S → O=C1C(=C=S)C(F)=C1Br: 33, -21
- O=C=C1COCC1=S → O=C1SC2=C1COC2: 58, 48
- O=C=C(Cl)C1C=N1 → [O-]C1=C(Cl)C2C=[N+]12: 113, 109
- COBOCC=C=C(N)N=O → COBOC/C=C1\ON=C1N: 118, -74
- CC(=O)/[NH+]=C\O → CC1=[NH+]C(O)O1: 149, 90
- C=NC(=C)C(O)(O)CC → CCC(O)(O)C1=NCC1: 160, 2
- C/C=C(\C=C=CBr)C(C)=O → CC(=O)C1=C/C(=C/Br)C1C: 164, -26
- C=CC(C=C)=C(C)CBr → C=CC1=CCC1(C)CBr: 178, 17
- C=C(O)C(=C)C#CF → OC1=C(C#CF)CC1: 182, 21
- C=C/C=C(/CO)CC=S → OCC1(CC=S)C=CC1: 208, 46
- C=C/C=C\C=N\S → S/N=C/C1C=CC1: 212, 60
- N#C/C(=C/Br)C(=O)F → N#CC1=C(F)OC1Br: 245, 139